Lowest calculated barriers found (electronic energies, gas phase; closed-shell steps only; from a machine-learned potential, ±1.9 kJ/mol)

CCC1(C)OCC(=O)C1(C)C

| product | barrier (kJ/mol) | reaction energy (kJ/mol) | kind |
|---|---|---|---|
| C/C=C(\C)C(C)(C)C(=O)CO | 276 | 47 |  |
| CCC(C)C(C)(C)C(=O)C=O | 331 | 41 |  |